Calculated barriers for different R in [R]C(C)=O with phosphaethene (addition) (gas phase, no zero-point energy; relative to separate molecules; lowest routes found; ±0.5 kcal/mol)

R = difluoromethyl: C=P.CC(=O)C(F)F → C=C(OCP)C(F)F

barrier, kcal/mol
C=P.CC(=O)C(F)F → C=C(OCP)C(F)F: 34.2
C=P.CC(=O)CCl → C=C(CCl)OCP: 35.0
C=P.CC=O → C=COCP: 36.1
C=P.CC(=O)CCO → C=C(CCO)OCP: 39.0
C=P.CC(=O)F → C=C(F)OCP: 42.2